Ring opening, calculated (gas phase, no zero-point energy; closed-shell steps only; from a machine-learned potential)

barrier, reaction energy in kcal/mol
CN(C)C12CCN1/C2=C\F>>C[N+](C)=C1CC[N-]/C1=C\F  3 ± 1  -9 ± 2
O=C1CN=C2CC12SCCl>>C=C1[N-]CC(=O)/C1=[S+]\CCl  11 ± 1  -5 ± 2
O=C1CN=C2CC12SCCl>>[O-]C1=C(SCCl)CC#[N+]C1  15 ± 1  4 ± 1
CC1=CSC=C=C1S>>C#C/C(S)=C(/C)C=S  17 ± 1  -3 ± 1
C=C1C=C2OCOC12>>C=C=CC1=COCO1  26 ± 1  -13 ± 1
C1=CN2NC12>>c1cn[nH]c1  29 ± 1  -82 ± 1
OC1CC2=C1N2>>C=C1N/C1=C\O  32 ± 2  -63 ± 1
CC(=O)/[O+]=C(\C)C1CS1>>C=[S+]/C=C(/C)OC(C)=O  34 ± 1  5 ± 1
C=C1OC(C)C1=C=S>>C=C([O-])/C(C#[S+])=C/C  40 ± 1  23 ± 2
C[C@H]1[C@H]2NO[C@@]12N>>C[C@@H]1C(=[NH2+])[C@@H]1N[O-]  45 ± 1  24 ± 1